Calculated reactions, lowest barriers found (gas phase, electronic energies; reactants and products apart; closed-shell steps only; machine-learned potential)

reaction, barrier, reaction energy (kJ/mol)
COC(F)N=N.NCO/C=C/O -> CO[C@@H](F)/N=N\[C@@H](CO)OCN | 164 ± 4 | -96 ± 4
C=C(C)C=C=C=CC -> CC=C=C1C=C(C)C1 | 163 ± 1 | 14 ± 1
C=C(C)C=C=C=CC -> CC1=CC#CC(C)C1 | 213 ± 2 | 74 ± 1
C=C(C)C=C=C=CC -> CCC#CC1C=C1C | 377 ± 1 | 111 ± 1
O[C@@H](P)C(=[SH+])C[BH2-][C@]1(O)CN1 -> OC1([BH-]2CC(S)C(P)[OH+]2)CN1 | 20 ± 3 | -147 ± 3
O[C@@H](P)C(=[SH+])C[BH2-][C@]1(O)CN1 -> C=C(S)C(O)P.OC1=[NH+]C[BH2-]1 | 43 ± 3 | -6 ± 3
O[C@@H](P)C(=[SH+])C[BH2-][C@]1(O)CN1 -> O.OC(P)C(=[SH+])C[BH2-]C1=NC1 | 244 ± 3 | 78 ± 3
SC[Cl+][Al-]([Cl])([Cl])[Cl] -> S[CH](Cl)[Al-]([Cl])([Cl])[ClH+] | 243 ± 2 | 161 ± 2
C=C(Cl)OCSC(C)O -> C=C(Cl)OCS.CC=O | 206 ± 3 | 59 ± 3
C=C(Cl)OCSC(C)O -> C=C(Cl)OCS.C=CO | 246 ± 3 | 98 ± 3
C=C(Cl)OCSC(C)O -> C[C@@H]1OC[C@@H](Cl)OCS1 | 287 ± 3 | -37 ± 3
C=C(Cl)OCSC(C)O -> C=CSCOC(=C)Cl.O | 299 ± 3 | 70 ± 3
C=C(Cl)OCSC(C)O -> C[C@@H]1SCO[C@@]1(Cl)CO | 310 ± 3 | -98 ± 3
CC[C@@H](OC)[C@H](C#N)C(C)=O -> C/C(O)=C/C#N.C/C=C/OC | 208 ± 3 | 104 ± 3
CC[C@@H](OC)[C@H](C#N)C(C)=O -> CCC(N=C=CC(C)=O)OC | 216 ± 3 | 78 ± 3
CC[C@@H](OC)[C@H](C#N)C(C)=O -> CC/C=C(/C#N)C(C)=O.CO | 242 ± 3 | 64 ± 3
CC[C@@H](OC)[C@H](C#N)C(C)=O -> C/C=C/C(C#N)C(C)=O.CO | 309 ± 3 | 79 ± 3
CC[C@@H](OC)[C@H](C#N)C(C)=O -> C.CCC(OC)C(=C=O)C#N | 366 ± 3 | 105 ± 3